Calculated relative energies of isomers, kcal/mol (electronic energies, gas phase; best shapes found; from a machine-learned potential, ±0.3 kcal/mol)

C/C=[NH+]/[SiH3] < CC(=[NH2+])[SiH3] < C=C([NH3+])[SiH3] < CC([NH3+])=[SiH2]
0.0, 11.9, 25.7, 39.6

---

CC(=[NH2+])B(O)O < [NH2+]=CCB(O)O < C=C([NH3+])B(O)O < CC1([NH3+])OB1O
0.0, 0.8, 11.7, 46.0